Computed reactions and their energies (electronic energies, gas phase; reactants and products apart; closed-shell steps only; machine-learned potential, ±3 kJ/mol)

reaction, reaction energy (kJ/mol)
CC(=O)NCC(=N)N>>C/C(O)=N\CC(=N)N  62
CC(=O)NCC(=N)N>>CC1(O)NCC(=N)N1  55
CC(=O)NCC(=N)N>>CC1(O)NC=C(N)N1  99
CC(=O)NCC(=N)N>>CC1(O)N=C(N)CN1  43
CC(=O)NCC(=N)N>>C.N=C(N)CN=C=O  82
CC(=O)NCC(=N)N>>CNC(C)=O.N=C=N  106
N=C1C(=O)PCC=C1F>>N=C1C(F)=CCP=C1O  -27
N=C1C(=O)PCC=C1F>>C=CC(F)=C=N.O=C=P  198
N=C1C(=O)PCC=C1F>>N=C(C=O)/C(F)=C\C=P  90
N=C1C(=O)PCC=C1F>>C#CCPC(=O)C#N.F  153
C[Si](C)(C)CC(=N)N>>C=C([NH-])[NH2+][Si](C)(C)C  158
C[Si](C)(C)CC(=N)N>>C[Si](C)(C)C=C(N)N  32
C[Si](C)(C)CC(=N)N>>C[Si](C)(C)CC#N.N  31
C[Si](C)(C)CC(=N)N>>C[Si](C)(C)/C=C(/[NH-])[NH3+]  200
C[Si](C)(C)CC(=N)N>>C[Si](C)(C)C.N=C=N  95
C[Si](C)(C)CC(=N)N>>C[Si](C)(C)C.N#CN  80
C[C@H]1C[C@@H]1[CH+]CC#N>>CC[CH+]/C=C/CC#N  -6
CC(C)(NC1CO1)ON>>CC(C)(/N=C/CO)ON  -57
CC(C)(NC1CO1)ON>>CC(C)(NCC=O)ON  -66
CC(C)(NC1CO1)ON>>CC(C)=NC1CO1.NO  70
CC(C)(NC1CO1)ON>>CC(=O)NC(C)(C)ON  -176
CC(C)(NC1CO1)ON>>CO/C=N/C(C)(C)ON  -62
CC(C)(NC1CO1)ON>>CC(C)(N/C=C/O)ON  -45
CC(C)(NC1CO1)ON>>C=C(C)ON.NC1CO1  90
CC(C)(NC1CO1)ON>>C=C(C)NC1CO1.NO  83
CC(C)(NC1CO1)ON>>C.C/C(=N/C1CO1)ON  59
CC(O)(Br)C=O.O=C1CC2ON12>>C[C@](O)(Br)[C@@H](O)OC1=C[C@H]2ON12  83